Isomers, calculated energies in kcal/mol (gas phase, electronic energies; best shapes found; machine-learned potential, ±0.6 kcal/mol)

C=C=CC1=CNOC1  0.0
C=C1C=C2CONC12  9.3
CC1=CC2=CONC12  11.3
CC1=CC2=C1NOC2  41.2

CBN(CC=S)CCN  0.0
BN(CCN)CC(C)=S  2.9
BN(/C=C(\C)S)CCN  5.5